Computed activation energies (gas phase, no zero-point energy; machine-learned potential)

Reactions of C=CSCCCCC

| product | barrier (kcal/mol) |
|---|---|
| C=CCCC.CC=S | 47.5 ± 0.6 |
| C=C.CCCCC=S | 74.8 ± 0.6 |
| CCC1CCSCC1 | 97.4 ± 0.6 |


Reactions of C=C(OC)OCCC

| product | barrier (kcal/mol) |
|---|---|
| C=CC.COC(C)=O | 41.4 ± 0.4 |
| CCCCC(=O)OC | 66.8 ± 2.0 |
| CCCOC(=O)CC | 72.4 ± 0.3 |
| C=C=O.CCCOC | 73.2 ± 0.3 |
| C#COC.CCCO | 86.2 ± 0.3 |